Calculated reaction energies (gas phase, no zero-point energy; products apart; closed-shell steps only; ±0.6 kcal/mol)

Start: N#CC1CN=CN1

| product | reaction energy (kcal/mol) | kind |
|---|---|---|
| C1=NC=NC1.[C-]#[NH+] | +36.4 |  |
| C=N[CH-]/[NH+]=C\C#N | +37.9 | ring opening |
| N#CC/C=N\C=N | +13.3 |  |

Start: O/C=C1\C[C@@]2(F)NO[C@H]2O1

| product | reaction energy (kcal/mol) | kind |
|---|---|---|
| N=C(F)C/C(=C\O)OC=O | -53.2 |  |
| F.O/C=C1\CC2=NOC2O1 | +28.6 | loss of hydrogen fluoride |
| NOC1O/C(=C/O)C=C1F | -0.2 |  |
| O=CC1(F)C/C(=C\O)ON1 | -9.1 |  |

Start: CCC1=C(F)C1SC

| product | reaction energy (kcal/mol) | kind |
|---|---|---|
| C=S.CCC1=CC1F | +16.4 |  |
| C=S.CCC1C=C1F | +31.3 |  |
| CCC1=CC1(F)SC | -10.6 | [1,3] shift of a group |
| CCC(F)=C=CSC | -23.7 |  |
| C/C=C1C=C/1F.CS | +30.6 | loss of methanethiol |

Start: C[C@@]1(Cl)C[C@@H](N)CO1

| product | reaction energy (kcal/mol) | kind |
|---|---|---|
| CC1=CC(N)CO1.Cl | +18.1 | loss of hydrogen chloride |
| C=C1CC(N)CO1.Cl | +20.7 | loss of hydrogen chloride |
| CC1(Cl)CC=CO1.N | +14.1 | loss of ammonia |
| C=C(Cl)CC(N)CO | +18.2 |  |
| C/C(Cl)=C/C(N)CO | +12.8 |  |
| C=C(N)CC(C)(O)Cl | +0.5 |  |